Lowest calculated barriers found (electronic energies, gas phase; relative to separate molecules; products apart, ions in contact; closed-shell steps only; machine-learned potential)

reaction, barrier, reaction energy (kcal/mol)
OCCB1[BH2-]SC(O)=[S+]1 -> O=C=[S+][BH2-]B(S)CCO | 53.0 ± 0.7 | +7.9 ± 0.6
C#C/C(=N\C)C(=C)P -> C=C=C(N=C)C(=C)P | 41.4 ± 0.6 | +2.3 ± 0.6
C#C/C(=N\C)C(=C)P -> C=C(P)C1=C=CCN1 | 95.7 ± 0.6 | +17.5 ± 0.6
CC(C)(Br)C=N -> Br.C=C(C)C=N | 49.2 ± 0.4 | +18.7 ± 0.5
CC(C)(Br)C=N -> CC1(C)NC1Br | 58.0 ± 0.4 | +16.6 ± 0.4
CC(C)(Br)C=N -> Br.CC(C)=C=N | 62.9 ± 0.4 | +28.3 ± 0.5
CC(C)(Br)C=N -> CC(C=N)CBr | 66.8 ± 0.4 | +2.9 ± 0.4
CC(C)(Br)C=N -> CC(C)(Br)C#N.[H][H] | 100.7 ± 0.4 | +20.1 ± 0.4
CCSC1=CS1.O=C(F)ON1NO1 -> CCS[C@@]1(OC(=O)F)S[C@@H]1N1NO1 | 14.4 ± 0.9 | -73.3 ± 0.9
CCSC1=CS1.O=C(F)ON1NO1 -> CCSC1=C[S+]1N1NO1.O=C([O-])F | 17.2 ± 1.0 | -1.4 ± 0.9
C=C(C)C#CC(C)CON -> CC(C)=C=C=C(C)CON | 70.7 ± 0.7 | +6.6 ± 0.7
C=C(C)C#CC(C)CON -> CC(C)=C=C1[C@@H](C)[C@H]1ON | 76.7 ± 0.7 | +17.8 ± 0.7
C=C(C)C#CC(C)CON -> CC(C)=C=C1CC1CON | 80.2 ± 0.7 | +17.7 ± 0.7
C=C=C1C[C@@]2(Br)C[C@@]12Cl -> C=C=C1CCC(Br)=C1Cl | 64.4 ± 2.2 | -35.1 ± 0.6
C=C=C1C[C@@]2(Br)C[C@@]12Cl -> C#CC1=C(Cl)C(C)(Br)C1 | 68.5 ± 0.6 | -15.5 ± 0.6
C=C=C1C[C@@]2(Br)C[C@@]12Cl -> C=CC1=C(Cl)C=C(Br)C1 | 84.4 ± 2.1 | -51.8 ± 0.6